Computed reactions, easiest found (gas phase, electronic energies; products apart; ±0.8 kcal/mol)

CC1=COCC/C1=C\C(N)S

| product | barrier (kcal/mol) | reaction energy (kcal/mol) | kind |
|---|---|---|---|
| CC1=COCC/C1=C\C=N.S | 30.9 | 12.1 | loss of hydrogen sulfide |
| N[C@H](S)CC1=C2C[C@@H]2OCC1 | 74.9 | 40.7 |  |
| C=C.CC(=C=CC(N)S)C=O | 75.2 | 43.5 | retro-[4+2] cycloaddition |